Calculated relative energies of isomers, kJ/mol (gas phase, no zero-point energy; best shapes found; ±3 kJ/mol)

C=C(CNC(C)=O)C(C)=O < CC(=O)N[C@H]1C[C@H]1C(C)=O < CC(=O)/N=C/C/C=C(/C)O < CC(=O)[C@@H]1C[C@@H]1/N=C(\C)O
0, 26, 59, 91

---

NCCCc1ccccc1 < C1=CCC2(C=C1)CCCN2 < NCC1CC12C=CCC=C2 < NCCCC1=C=CC=CC1
0, 98, 163, 320